Calculated start, saddle point and product (gas phase, no zero-point energy; ±0.6 kcal/mol)

CC(C)/C(=C\F)N=S → CC(C)C1=NSC1F (ring closure (ring of 4))

16
reactant, positions in Å
C -1.49 -0.63 -0.39
C 0.03 -0.62 -0.27
C 0.51 -1.26 1.03
C 0.58 0.78 -0.45
C 0.31 1.82 0.35
F -0.53 1.70 1.38
N 1.57 0.91 -1.42
S 1.73 2.26 -2.25
H -1.85 -1.66 -0.38
H -1.82 -0.16 -1.31
H -1.95 -0.11 0.45
H 0.44 -1.19 -1.11
H 1.59 -1.27 1.08
H 0.12 -0.71 1.89
H 0.15 -2.29 1.09
H 0.78 2.79 0.28

16
transition state, 9.3 kcal/mol above the reactant
C -1.65 -0.48 -0.17
C -0.14 -0.73 -0.24
C 0.40 -1.25 1.08
C 0.56 0.52 -0.70
C 0.81 1.66 0.09
F 0.10 1.90 1.18
N 1.11 0.63 -1.90
S 1.21 2.22 -2.32
H -2.04 -0.13 -1.12
H -1.88 0.26 0.60
H -2.16 -1.41 0.09
H 0.05 -1.46 -1.03
H -0.10 -2.18 1.35
H 0.23 -0.54 1.89
H 1.47 -1.45 1.01
H 1.79 2.12 0.12

16
product, -18.1 kcal/mol relative to the reactant
C -1.65 -0.56 -0.10
C -0.15 -0.79 -0.28
C 0.51 -1.21 1.04
C 0.50 0.45 -0.81
C 0.81 1.75 -0.12
F -0.24 2.43 0.42
N 0.99 0.61 -1.99
S 1.44 2.31 -1.75
H -2.12 -0.29 -1.04
H -1.83 0.25 0.61
H -2.12 -1.46 0.28
H 0.01 -1.56 -1.03
H 0.05 -2.12 1.41
H 0.37 -0.43 1.79
H 1.57 -1.39 0.91
H 1.61 1.69 0.62

Changing bonds at start, saddle and product (Å; atoms numbered as listed): C5–S8 2.99, 2.50, 1.84


C/C=C(O)/C(CO)=N/C → C=O.CCC(O)=C=NC (loss of formaldehyde)

20
reactant, positions in Å
C -2.69 -1.65 0.60
C -1.28 -1.21 0.39
C -0.86 0.05 0.28
O -1.67 1.16 0.29
C 0.57 0.42 0.08
C 0.81 1.69 -0.70
O 0.40 1.54 -2.06
N 1.45 -0.38 0.54
C 2.86 -0.15 0.31
H -3.09 -2.16 -0.28
H -3.37 -0.82 0.83
H -2.76 -2.34 1.43
H -0.51 -1.97 0.35
H -2.59 0.87 0.25
H 1.85 2.00 -0.64
H 0.19 2.48 -0.29
H 0.88 0.79 -2.43
H 3.29 0.33 1.19
H 3.10 0.46 -0.57
H 3.35 -1.12 0.20

20
transition state, 52.1 kcal/mol above the reactant
C -2.71 -1.06 -0.73
C -1.21 -0.85 -0.67
C -0.67 -0.30 0.55
O -1.44 0.42 1.38
C 0.70 -0.00 0.60
C 0.92 1.25 -0.82
O 0.06 1.19 -1.77
N 1.66 -0.36 1.33
C 2.98 0.25 1.19
H -2.98 -1.47 -1.70
H -3.26 -0.13 -0.63
H -3.06 -1.76 0.03
H -0.63 -1.71 -0.99
H -2.35 0.40 1.07
H 1.94 0.90 -1.05
H 0.89 2.12 -0.15
H -0.86 -0.01 -1.40
H 2.97 1.24 0.75
H 3.60 -0.41 0.58
H 3.42 0.29 2.18

20
product, +29.2 kcal/mol relative to the reactant
C -2.59 -1.18 -0.54
C -1.16 -0.69 -0.77
C -0.55 -0.12 0.47
O -1.14 1.00 1.05
C 0.56 -0.59 1.01
C 0.82 2.35 -1.15
O 0.43 2.01 -2.24
N 1.56 -1.09 1.53
C 2.89 -0.61 1.17
H -3.01 -1.57 -1.46
H -3.24 -0.37 -0.21
H -2.62 -1.97 0.21
H -0.54 -1.51 -1.12
H -2.04 0.76 1.31
H 1.89 2.51 -0.95
H 0.12 2.52 -0.31
H -1.16 0.08 -1.54
H 2.88 0.14 0.38
H 3.49 -1.47 0.85
H 3.36 -0.19 2.06

Changing bonds at start, saddle and product (Å; atoms numbered as listed): C5–C6 1.51, 1.91, 3.66; O7–H17 0.96, 1.56, 2.59; C2–H17 4.08, 1.17, 1.09


CC(=C=CS)C1CC1 → C/C(=C/C=S)C1CC1 ([1,3] hydrogen shift)

18
reactant, positions in Å
C -1.33 -1.75 0.28
C -0.20 -0.76 0.23
C 0.24 -0.15 1.31
C 0.67 0.51 2.35
S 0.08 2.09 2.89
C 0.37 -0.48 -1.12
C 1.27 0.69 -1.34
C -0.13 0.72 -1.88
H -1.71 -1.88 1.28
H -2.14 -1.42 -0.38
H -0.99 -2.72 -0.09
H 1.47 0.12 2.98
H -0.83 2.24 1.92
H 0.56 -1.36 -1.71
H 1.49 1.31 -0.48
H 2.08 0.58 -2.05
H -0.84 1.35 -1.37
H -0.27 0.63 -2.94

18
transition state, 45.6 kcal/mol above the reactant
C -1.53 -1.63 0.18
C -0.36 -0.70 0.29
C -0.13 -0.03 1.43
C 0.77 0.77 2.08
S -0.11 2.06 2.79
C 0.37 -0.46 -0.98
C 1.45 0.56 -1.12
C 0.12 0.83 -1.74
H -2.03 -1.76 1.13
H -2.25 -1.25 -0.55
H -1.20 -2.61 -0.18
H 1.83 0.60 2.22
H -1.07 0.91 2.03
H 0.45 -1.35 -1.60
H 1.71 1.14 -0.25
H 2.28 0.32 -1.77
H -0.52 1.55 -1.25
H 0.02 0.76 -2.81

18
product, -16.6 kcal/mol relative to the reactant
C -1.79 -1.12 0.01
C -0.51 -0.45 0.38
C -0.32 0.04 1.63
C 0.91 0.61 2.12
S 1.10 1.21 3.62
C 0.51 -0.40 -0.70
C 1.28 0.84 -1.06
C 0.20 0.35 -1.97
H -2.48 -1.16 0.85
H -2.28 -0.60 -0.82
H -1.60 -2.14 -0.33
H 1.75 0.61 1.43
H -1.13 -0.01 2.34
H 1.04 -1.34 -0.85
H 1.06 1.74 -0.49
H 2.30 0.74 -1.37
H -0.72 0.91 -1.99
H 0.48 -0.10 -2.91

Changing bonds at start, saddle and product (Å; atoms numbered as listed): S5–H13 1.34, 1.68, 2.85; C3–H13 2.69, 1.46, 1.08